Calculated reactions, lowest barriers found (gas phase, no zero-point energy; products apart; closed-shell steps only; machine-learned potential)

CC/C=C(\Br)SC
  CC/C(Br)=C/SC   energy change -1.6 ± 0.5 kcal/mol, barrier 75.4 ± 0.6 kcal/mol
[BH3-][O+]1CC1SC
  BOCCSC   energy change -59.5 ± 0.4 kcal/mol, barrier 22.3 ± 0.4 kcal/mol
  BOC(C)SC   energy change -62.9 ± 0.4 kcal/mol, barrier 42.0 ± 0.5 kcal/mol
  BO.C=CSC   energy change -47.7 ± 0.4 kcal/mol, barrier 45.4 ± 0.5 kcal/mol
  [BH3-][OH+]CC1CS1   energy change -16.9 ± 0.4 kcal/mol, barrier 58.1 ± 0.4 kcal/mol
  CS[C@@H]1[C@@H]2[BH2-][O+]12.[H][H]   energy change 23.1 ± 0.4 kcal/mol, barrier 64.5 ± 0.4 kcal/mol
CN[Si](C)(S)OC
  C.CN[Si](=S)OC   energy change 13.9 ± 0.5 kcal/mol, barrier 50.0 ± 0.5 kcal/mol
  C/N=[Si](/C)OC.S   energy change 66.7 ± 0.5 kcal/mol, barrier 68.4 ± 0.5 kcal/mol
  C=O.CN[SiH](C)S   energy change 53.3 ± 0.5 kcal/mol, barrier 75.9 ± 0.5 kcal/mol
  C.C/N=[Si](\S)OC   energy change 50.8 ± 0.5 kcal/mol, barrier 79.9 ± 0.5 kcal/mol
  C.C/N=[Si](/S)OC   energy change 51.8 ± 0.5 kcal/mol, barrier 81.6 ± 0.5 kcal/mol
  C=N.CO[SiH](C)S   energy change 46.0 ± 0.5 kcal/mol, barrier 85.4 ± 0.5 kcal/mol
  CN[Si](C)(C)OS   energy change 24.8 ± 0.5 kcal/mol, barrier 92.2 ± 0.5 kcal/mol
COC(C)/C=C/CS
  C/C=C/CCS.C=O   energy change 11.1 ± 0.6 kcal/mol, barrier 49.0 ± 0.6 kcal/mol
  C/C=C\CCS.C=O   energy change 12.5 ± 0.6 kcal/mol, barrier 51.0 ± 0.6 kcal/mol
  CO[C@@H](C)C[C@H]1CS1   energy change -2.9 ± 0.6 kcal/mol, barrier 57.3 ± 0.6 kcal/mol
  CO[C@@H](C)[C@@H]1CCS1   energy change -1.5 ± 0.6 kcal/mol, barrier 59.6 ± 2.1 kcal/mol
  C=C/C=C/CS.CO   energy change 15.4 ± 0.6 kcal/mol, barrier 72.9 ± 0.6 kcal/mol
  CC=C=CCS.CO   energy change 29.2 ± 0.6 kcal/mol, barrier 78.4 ± 0.6 kcal/mol